Computed activation energies (gas phase, no zero-point energy; ±0.6 kcal/mol)

Start: C=C(OC)/C(CC)=N\[SiH3]

| product | barrier (kcal/mol) |
|---|---|
| CCC1=C(OC)CN1[SiH3] | 53.4 |
| C=C(OC)[C-](CC)[NH+]=[SiH2] | 62.2 |
| CCC1=C(OC)C[SiH2]N1 | 63.7 |
| CO[C@@]1(C)/C(=N\[SiH3])[C@H]1C | 64.3 |
| C=C.COC(C)=C=N[SiH3] | 68.5 |
| CCC1=N[SiH2]CC1OC | 69.1 |